Loss of hydrogen fluoride, calculated barrier (gas phase, electronic energies; closed-shell steps only; machine-learned potential, ±0.6 kcal/mol)

barrier in kcal/mol
C/C=C/C(C)(F)S>>C=C(S)/C=C/C.F  55.4
CC/C(=C/O)C(C)(C)F>>CCC(C=O)=C(C)C.F  27.4
C[C@]1(F)N[C@H](C[SiH3])[C@H]1N>>CC1=N[C@H](C[SiH3])[C@H]1N.F  41.0
CCC(F)/C(C)=N\O>>CC/C=C(\C)N=O.F  44.2
CCC1(F)OCOCO1>>CC=C1OCOCO1.F  47.2
F[C@]12CS[C@H]1CCS2>>C1CC2=C(CS2)S1.F  64.2